Calculated reaction path (electronic energies, gas phase; ±5 kJ/mol)

CN1NC=C1N=O → C/N=C(/C=N)N=O (ring opening)

12
reactant, positions in Å
C 0.756 -1.290 -0.223
N -0.099 -0.380 0.532
N 0.665 0.712 1.156
C -0.162 1.641 0.516
C -0.777 0.652 -0.195
N -1.650 0.623 -1.251
O -1.933 -0.517 -1.634
H 1.368 -1.851 0.478
H 1.401 -0.753 -0.924
H 0.107 -1.971 -0.766
H 0.655 0.666 2.171
H -0.241 2.700 0.682

12
transition state, 99 kJ/mol above the reactant
C 0.510 -1.529 -0.226
N -0.106 -0.479 0.559
N 0.890 1.054 1.239
C -0.141 1.657 0.619
C -0.640 0.601 -0.126
N -1.390 0.682 -1.278
O -1.478 -0.334 -1.975
H 1.038 -2.202 0.443
H 1.168 -1.157 -1.009
H -0.314 -2.066 -0.705
H 1.051 1.343 2.208
H -0.499 2.661 0.791

12
product, -104 kJ/mol relative to the reactant
C 0.167 -1.896 -0.488
N 0.375 -0.715 0.325
N 1.103 1.727 1.626
C 0.037 1.593 0.946
C -0.170 0.401 0.088
N -1.209 0.655 -0.925
O -0.967 0.175 -2.010
H 0.176 -2.756 0.175
H 1.014 -1.987 -1.166
H -0.744 -1.893 -1.088
H 1.075 2.602 2.147
H -0.768 2.327 0.914

Bond lengths, start to saddle to product (Å; atoms in order): N2–N3 1.47, 1.95, 2.86